[R]C#C with pyrrole ([4+2] cycloaddition): calculated barriers for 5 substituents R (gas phase, electronic energies; relative to separate molecules; lowest routes found; ±0.02 eV)

R = chloro: C#CCl.c1cc[nH]c1 → ClC1=C[C@@H]2C=C[C@H]1N2

| R | barrier relative to R = H (eV) | reaction energy (eV) |
|---|---|---|
| methylthio | -0.22 | -0.39 |
| chloro | -0.15 | -0.56 |
| oxiranyl | -0.15 | -0.39 |
| silyl | -0.10 | 0.00 |
| H | 0.00 | -0.23 |
(R = H: 1.35 eV)